Computed reactions, easiest found (gas phase, electronic energies; machine-learned potential, ±0.7 kcal/mol)

reaction, reaction energy, barrier (kcal/mol)
C/C=C\C([SiH3])=N/C#CPN>>CC1C=C([SiH3])N=C=C1PN  1.6  32.6